Lowest calculated barriers found (gas phase, no zero-point energy; reactants and products apart)

From C=C(O)CN=O.O=[S+]/N=C(/[O-])Cl

| product | reaction energy (kcal/mol) | barrier (kcal/mol) |
|---|---|---|
| O=N/C=C(\O)CS(=O)/N=C(\O)Cl | -24.0 ± 0.9 | 15.6 ± 0.8 |


From OC(O)C[SiH3]

| product | reaction energy (kcal/mol) | barrier (kcal/mol) |
|---|---|---|
| C=CO.O[SiH3] | -1.4 ± 0.3 | 37.4 ± 0.4 |
| O.O=CC[SiH3] | 9.4 ± 0.3 | 46.4 ± 0.3 |
| O.O/C=C\[SiH3] | 16.0 ± 0.3 | 65.6 ± 0.4 |
| O.O/C=C/[SiH3] | 15.6 ± 0.4 | 66.4 ± 0.3 |
| C[SiH3].O=CO | -0.9 ± 0.3 | 78.4 ± 0.4 |
| O=C(O)C[SiH3].[H][H] | 7.1 ± 0.3 | 79.7 ± 0.4 |
| CC(O)O[SiH3] | -22.3 ± 0.3 | 82.6 ± 0.3 |


From O=C(O)CC(O)O

| product | reaction energy (kcal/mol) | barrier (kcal/mol) |
|---|---|---|
| C=C(O)O.O=CO | 29.1 ± 0.3 | 40.3 ± 0.3 |
| O.O=CCC(=O)O | 14.9 ± 0.3 | 45.7 ± 0.3 |
| OC1CC(O)(O)O1 | 25.1 ± 0.3 | 57.2 ± 0.3 |
| O.O=C(O)/C=C/O | 17.1 ± 0.3 | 61.0 ± 0.3 |
| O.O=C1CC(O)O1 | 25.1 ± 0.3 | 62.2 ± 0.3 |
| C=CO.O=C(O)O | 19.1 ± 0.3 | 64.1 ± 0.3 |
| CC(=O)O.O=CO | 2.1 ± 0.3 | 69.6 ± 0.3 |
| OC(O)=CC(O)O | 22.9 ± 0.3 | 76.8 ± 0.3 |
| CC(O)O.O=C=O | -3.8 ± 0.3 | 78.6 ± 0.3 |
| O=C(O)CC(=O)O.[H][H] | 13.1 ± 0.3 | 84.5 ± 0.3 |